Computed reactions and their energies (electronic energies, gas phase; reactants and products apart; closed-shell steps only; ±0.8 kcal/mol)

reaction, reaction energy (kcal/mol)
C=C[C@]1(C)C[C@@]1(Br)CN -> Br.C=CC1(C)C/C1=C\N | 24.1
C=C[C@]1(C)C[C@@]1(Br)CN -> C/C=C(\C)C/C(Br)=C\N | -13.4
C1=CPOC1.CSN(C)C=O -> CSN(C)[C@H](O)[C@@H]1C=COP1 | -3.7
C1=CPOC1.CSN(C)C=O -> C=O.CSN(C)P1C=CCO1 | 3.2
C1=CPOC1.CSN(C)C=O -> CSN(C)[C@H](O)[C@H]1C=CPO1 | -1.6
CC(CBr)CC1=C(Cl)CCO1 -> CC(CBr)CC(=O)C1(Cl)CC1 | 3.2
CC(CBr)CC1=C(Cl)CCO1 -> C=C1OCCC1Cl.C=CCBr | 26.7
CC(CBr)CC1=C(Cl)CCO1 -> C/C=C(/Cl)C(=O)CC(C)CBr | -2.6
CC(CBr)CC1=C(Cl)CCO1 -> CC(C=C=C(Cl)CCO)CBr | 25.0